Lowest calculated barriers found (gas phase, electronic energies; products apart; closed-shell steps only; machine-learned potential)

From C#CCC(O)C(=O)O
- C=C=C.O=CC(=O)O: barrier 2.05 ± 0.01 eV; ΔE 0.93 ± 0.01 eV
- C#CCC1OC1(O)O: barrier 2.38 ± 0.01 eV; ΔE 1.42 ± 0.01 eV
- C=C1CC(O)C(=O)O1: barrier 2.51 ± 0.02 eV; ΔE -0.91 ± 0.01 eV
- C=C=CO/C(O)=C\O: barrier 2.69 ± 0.01 eV; ΔE 1.82 ± 0.01 eV
- C=C1CC(C(=O)O)O1: barrier 3.48 ± 0.02 eV; ΔE -0.18 ± 0.01 eV
- C#CC.O=CC(=O)O: barrier 4.26 ± 0.01 eV; ΔE 0.87 ± 0.02 eV

From C[Si](C)(C)C(CCF)C(=O)O
- C[Si](C)(C)O.O=C=CCCF: barrier 2.39 ± 0.04 eV; ΔE 0.67 ± 0.03 eV
- C[Si](C)(C)C(CCF)=C(O)O: barrier 3.00 ± 0.03 eV; ΔE 0.93 ± 0.03 eV
- C[Si](C)(C)CCCF.O=C=O: barrier 3.14 ± 0.03 eV; ΔE -0.09 ± 0.03 eV
- C[Si](C)(C)C(=C=O)CCF.O: barrier 3.26 ± 0.03 eV; ΔE 1.31 ± 0.03 eV